Computed reactions and their energies (electronic energies, gas phase; ±0.03 eV)

From C[SiH2]C1=C(S)CCC1C
→ C[SiH2][C@H]1C(=S)CC[C@H]1C: ΔE = -0.06 eV
→ CCC(C)C(=C=S)[SiH2]C: ΔE = 0.57 eV
→ C=C(C)C([SiH2]C)C(=C)S: ΔE = 0.87 eV
→ C=C(S)C([SiH2]C)=C(C)C: ΔE = 0.73 eV